Isomers, calculated energies in kJ/mol (gas phase, no zero-point energy; best shapes found; from a machine-learned potential, ±1.9 kJ/mol)

isomer,energy
C=C1CC=C(CCC)C(=O)O1,0
C=C1CCC2(CCC2)C(=O)O1,32
CCCC(=C=O)C1CC(=O)C1,108
C=C(O)/C=C\C(=C=O)CCC,123

isomer,energy
CC/C=N/C(C)Br,0
C/C=C/NC(C)Br,7
CC/C=[NH+]\[C-](C)Br,173